Calculated reaction energies (gas phase, electronic energies; reactants and products apart)

CN1C(=O)C[C@H]2O[C@H]21

| product | reaction energy (kcal/mol) | kind |
|---|---|---|
| CN1CC(=O)CC1=O | -22.2 ± 0.6 |  |
| C/N=C/C1CC(=O)O1 | +6.5 ± 0.6 |  |
| C/N=C/C=O.C=C=O | +36.0 ± 0.6 | loss of ketene |
| CN1C(=O)C=CC1O | -13.9 ± 0.6 |  |
| CN1C(=O)CCC1=O | -41.2 ± 0.6 |  |
| CN1C(O)=C[C@H]2O[C@H]21 | +25.9 ± 0.6 | [1,3] hydrogen shift |

CCCSC=N

| product | reaction energy (kcal/mol) | kind |
|---|---|---|
| C=CC.NC=S | +14.2 ± 0.4 | loss of propene |
| C#N.CCCS | +12.2 ± 0.4 | loss of hydrogen cyanide |
| CCCS.[C-]#[NH+] | +27.4 ± 0.4 |  |
| C=CC.N=CS | +25.3 ± 0.4 | loss of propene |
| NC1CCCS1 | -11.4 ± 0.4 |  |
| N=CCCCS | +3.1 ± 0.4 |  |

C=C1N=C=C(O)C(=S)O1

| product | reaction energy (kcal/mol) | kind |
|---|---|---|
| C=C1N=CC(=O)C(=S)O1 | -46.6 ± 2.1 | [1,3] hydrogen shift |
| C=C=O.N#CC(O)=C=S | -12.0 ± 2.1 | retro-[4+2] cycloaddition |
| C=C=NC#CO.O=C=S | -4.1 ± 2.1 | retro-[4+2] cycloaddition |

CCN1CNCS1

| product | reaction energy (kcal/mol) | kind |
|---|---|---|
| C=NCN(S)CC | +14.6 ± 0.5 |  |
| C=NC[NH+]([S-])CC | +23.3 ± 0.6 |  |
| CCNCNC=S | -10.2 ± 0.5 |  |

CC(Cl)CCP.FC1SC1=C=S

| product | reaction energy (kcal/mol) | kind |
|---|---|---|
| C[C@H](Cl)CC[PH2]=C([S-])C1=[S+][C@@H]1F | -17.8 ± 0.8 | addition |
| C[C@H](Cl)CCP[C@]1(C=S)S[C@@H]1F | -38.3 ± 0.8 | addition |
| C[C@H](Cl)CCPS/C=C1/S[C@@H]1F | -41.8 ± 0.8 | addition |
| F[C@H]1[S+]=C1[C@H]([S-])C[C@H](Cl)CCP | +17.6 ± 2.2 | addition |

CCC[C@H](C)[C@@](C)(O)S

| product | reaction energy (kcal/mol) | kind |
|---|---|---|
| CCCC(C)C(C)=S.O | +10.2 ± 0.6 | loss of water |
| CCCC(C)C(C)=O.S | +7.3 ± 0.6 | loss of hydrogen sulfide |
| C=C(S)C(C)CCC.O | +14.5 ± 0.6 | loss of water |
| CC(O)=S.CCCCC | +7.6 ± 0.6 |  |
| C.CCCC(C)C(=O)S | +2.2 ± 0.6 | loss of methane |